O=C/C=C/c1ccc(C(F)(F)F)cc1 with 5 partners: lowest calculated barriers found (electronic energies, gas phase; relative to separate molecules; machine-learned potential, ±4 kJ/mol)

ozone: O=C/C=C/C1=C[C@@H]2OOO[C@]2(C(F)(F)F)C=C1, barrier 80 kJ/mol, ΔE -86 kJ/mol
silane: O/C=C\C([SiH3])c1ccc(C(F)(F)F)cc1, barrier 157 kJ/mol, ΔE -70 kJ/mol
hydrogen cyanide: O=C[C@@H]1C=C2C=CC(C(F)(F)F)=C[C@@H]2C=N1, barrier 171 kJ/mol, ΔE 33 kJ/mol
phosphine: O=CCC(P)c1ccc(C(F)(F)F)cc1, barrier 176 kJ/mol, ΔE -77 kJ/mol
water: O=CCC(O)c1ccc(C(F)(F)F)cc1, barrier 228 kJ/mol, ΔE -39 kJ/mol